Isomers, calculated energies in kJ/mol (electronic energies, gas phase; best shapes found; machine-learned potential)

isomer,energy
C/C=N/C(=O)NC(C)C,0
C=CNC(=O)NC(C)C,7 ± 3
C=CN/C(O)=N\C(C)C,75 ± 3
C=C/N=C(\[O-])[NH2+]C(C)C,125 ± 3
C/C=[NH+]\C([O-])=N\C(C)C,138 ± 3

---

isomer,energy
CC1(Cl)NN(BN)NO1,0
C/C(Cl)=N/N(BN)NO,19 ± 3
C=C(Cl)NN(BN)NO,64 ± 3
CC(Cl)/N=[N+](/BN)N[O-],105 ± 3

---

isomer,energy
CCNC(=O)NCC#N,0
CC/N=C1/NCC(=N)O1,64 ± 3
CC/N=C(/O)NCC#N,76 ± 3
CC[NH2+]/C([O-])=N/CC#N,112 ± 3

---

isomer,energy
CC(C)NC(N)=O,0
CC(C)NC(=N)O,63 ± 2
CC(C)/N=C(\N)O,65 ± 2
CC(C)OC(=N)N,75 ± 2
CC(C)[NH2+]C(=N)[O-],123 ± 2

---

isomer,energy
N#Cc1ccc(NC(=O)N[N+](=O)[O-])cc1,0
N#Cc1ccc(NC(=O)/N=[N+](\[O-])O)cc1,25 ± 4
N#Cc1ccc(NC(=N)O[N+](=O)[O-])cc1,117 ± 4

---

isomer,energy
C=C=C1CCC(C)(Cl)CCS1,0
C=CC(=S)CCC(C)(Cl)C=C,6 ± 3
CC#CCCC(C)(Cl)CC=S,61 ± 3
C=C=C(S)CCC(C)(Cl)C=C,80 ± 3